Ring opening, calculated (gas phase, electronic energies; closed-shell steps only; from a machine-learned potential)

barrier, reaction energy in kcal/mol
C=C1NCSC1=S | C=C(C#[S+])NC[S-] | 73.3 ± 2.1 | 68.6 ± 2.1
O=C=C=C=NC1OP1 | O=C=C=C=[N+]=CP[O-] | 34.3 ± 2.1 | -6.2 ± 0.6
C#CC1NN1 | C#C[CH-][NH+]=N | 41.4 ± 0.4 | -2.2 ± 0.4
OCC1CC=N1 | C=C/N=C/CO | 35.5 ± 0.4 | -7.6 ± 0.4
CC(C)C1C=C(O)C1 | C=C(O)/C=C/C(C)C | 35.4 ± 0.3 | -9.5 ± 0.3
CCSN1C=CO1 | CCS/N=C/C=O | 3.5 ± 0.5 | -60.6 ± 0.5